Calculated relative energies of isomers, kcal/mol (gas phase, no zero-point energy; best shapes found; machine-learned potential, ±0.7 kcal/mol)

CC(CCC(=O)F)C(N)=O < C[C@@H]1CC[C@](N)(F)OC1=O < CC(CCC(=N)F)C(=O)O < CC(C/C=C(/N)F)C(=O)O < CCC(C)C(=O)OC(=N)F < C[C@@H]1CC[C@@]2(F)N[C@]1(O)O2 < CC(=C=O)CCC(N)(O)F
0.0, 5.5, 11.1, 21.3, 22.3, 29.1, 35.8

---

Cc1ccc(OCOC(F)(F)F)s1 < CC#CCC(=S)OCOC(F)(F)F < CC#C/C=C(\S)OCOC(F)(F)F < CC1=C=CC(OCOC(F)(F)F)S1
0.0, 34.7, 44.4, 71.9